Calculated reactions, lowest barriers found (gas phase, no zero-point energy; relative to separate molecules; products apart, ions in contact; closed-shell steps only; machine-learned potential)

Reactions of C=N[C@@](N)(OC)[C@@H](C)Br
1. C/N=C(/N)C(C)Br.C=O; Ea = 40.4 ± 0.6 kcal/mol, ΔE = 7.0 ± 0.6 kcal/mol  (loss of formaldehyde)
2. C/N=C(\N)C(C)Br.C=O; Ea = 47.5 ± 0.7 kcal/mol, ΔE = 3.9 ± 0.6 kcal/mol  (loss of formaldehyde)
3. C=N[C@@H](C)[C@](N)(Br)OC; Ea = 52.0 ± 0.6 kcal/mol, ΔE = -0.3 ± 0.6 kcal/mol
4. C=NC(=N)C(C)Br.CO; Ea = 53.3 ± 0.6 kcal/mol, ΔE = 14.8 ± 0.6 kcal/mol  (loss of methanol)


Reactions of CCC(=C=NF)CF
1. CCC(F)(C#N)CF; Ea = 25.7 ± 2.1 kcal/mol, ΔE = -68.5 ± 0.6 kcal/mol  ([1,3] shift of a group)
2. CCC1(CF)N=C1F; Ea = 26.9 ± 2.1 kcal/mol, ΔE = -30.0 ± 0.6 kcal/mol
3. CC/C(C#N)=C\F.F; Ea = 32.9 ± 0.6 kcal/mol, ΔE = -60.7 ± 0.6 kcal/mol  (loss of hydrogen fluoride)


Reactions of NC([SiH3])(P)/C(Cl)=C\O
1. N/C([SiH3])=C(\Cl)C=O.P; Ea = 34.4 ± 0.6 kcal/mol, ΔE = 0.3 ± 0.6 kcal/mol
2. NC1(P)[SiH2]OC=C1Cl.[H][H]; Ea = 45.0 ± 0.6 kcal/mol, ΔE = -7.0 ± 0.6 kcal/mol  (loss of hydrogen)
3. N/C(P)=C(\Cl)C=O.[SiH4]; Ea = 47.5 ± 0.6 kcal/mol, ΔE = 10.6 ± 0.6 kcal/mol
4. N[C@@]([SiH3])(P)[C@H](Cl)C=O; Ea = 73.3 ± 0.6 kcal/mol, ΔE = -3.4 ± 0.6 kcal/mol


Reactions of CC(C)(C)[C@@H]1O[C@H]1N
1. CC(C)(C)C(O)C=N; Ea = 34.5 ± 0.6 kcal/mol, ΔE = -11.8 ± 0.6 kcal/mol
2. CC(C)(C)C(N)C=O; Ea = 59.1 ± 0.6 kcal/mol, ΔE = -13.6 ± 0.6 kcal/mol
3. CC(C)(C)CC(N)=O; Ea = 65.6 ± 2.1 kcal/mol, ΔE = -37.0 ± 0.6 kcal/mol
4. CC(C)(C)[C-]1OC1[NH3+]; Ea = 76.5 ± 0.6 kcal/mol, ΔE = 74.4 ± 0.6 kcal/mol  ([1,3] hydrogen shift)


Reactions of CC1=C=NSC/C1=C/O
1. C/C(C#N)=C1/CSC1O; Ea = 6.1 ± 2.1 kcal/mol, ΔE = -43.0 ± 0.6 kcal/mol  ([1,5] shift of a group)
2. CC1=C(C=O)CSN=C1; Ea = 48.0 ± 0.6 kcal/mol, ΔE = -45.0 ± 0.7 kcal/mol  ([1,5] hydrogen shift)


Reactions of C=C(Cl)C(F)=S.F/C=C1/C=CS1
1. F/C=C1\S[C@@H]2CC(Cl)=C(F)S[C@H]12; Ea = 10.5 ± 0.9 kcal/mol, ΔE = -42.6 ± 0.8 kcal/mol  ([4+2] cycloaddition)


Reactions of N=CC1(O)N=N1.NC[SiH2]O
1. N=CC(=O)N=N.NC[SiH2]O; Ea = 35.2 ± 0.7 kcal/mol, ΔE = -2.7 ± 0.7 kcal/mol
2. CN.N=CC1(O[SiH2]O)N=N1; Ea = 47.2 ± 0.7 kcal/mol, ΔE = -26.8 ± 0.7 kcal/mol
3. N=C/C(O)=N\N[SiH](O)CN; Ea = 48.6 ± 0.7 kcal/mol, ΔE = -56.7 ± 0.7 kcal/mol


Reactions of CC(O)(CO)C(=S)N=O
1. CC(=O)CO.ON=C=S; Ea = 26.8 ± 0.7 kcal/mol, ΔE = -6.1 ± 0.7 kcal/mol
2. CC1(O)CON(O)C1=S; Ea = 51.4 ± 0.6 kcal/mol, ΔE = 5.2 ± 0.6 kcal/mol
3. CC1(O)COS/C1=N/O; Ea = 58.4 ± 0.6 kcal/mol, ΔE = -16.0 ± 0.6 kcal/mol
4. C/C(O)=C/O.O=NC=S; Ea = 62.1 ± 0.7 kcal/mol, ΔE = 24.3 ± 2.1 kcal/mol
5. C[C@@]1(O)COS[C@H]1N=O; Ea = 64.1 ± 0.6 kcal/mol, ΔE = 2.6 ± 0.6 kcal/mol


Reactions of CC(C)(C)[N+]#CBr
1. CC(C)C[N+]#CBr; Ea = 33.9 ± 0.5 kcal/mol, ΔE = 6.1 ± 0.5 kcal/mol
2. C[N+]#CC(C)(C)Br; Ea = 75.0 ± 0.5 kcal/mol, ΔE = -7.6 ± 0.5 kcal/mol
3. CC(C)=[N+]=C(C)Br; Ea = 79.2 ± 0.5 kcal/mol, ΔE = -15.4 ± 0.5 kcal/mol  ([1,3] shift of a group)
4. C[N+]1=C(Br)C1(C)C; Ea = 80.7 ± 0.6 kcal/mol, ΔE = 18.8 ± 0.5 kcal/mol
5. Br.C[C+](C)CC#N; Ea = 90.8 ± 0.5 kcal/mol, ΔE = 29.3 ± 0.5 kcal/mol  (loss of hydrogen bromide)


Reactions of CS[C@@](C)(Cl)[C@@H]1CO1
1. C=C(SC)C1CO1.Cl; Ea = 38.5 ± 0.6 kcal/mol, ΔE = 18.2 ± 0.6 kcal/mol  (loss of hydrogen chloride)
2. CSC(C)(Cl)C(C)=O; Ea = 60.6 ± 2.1 kcal/mol, ΔE = -26.9 ± 0.6 kcal/mol
3. CSC(C)(Cl)CC=O; Ea = 61.3 ± 2.1 kcal/mol, ΔE = -21.0 ± 0.6 kcal/mol


Reactions of C=C=C1SB1S.N=C=NCF
1. C=C(C(=N)[N-]CF)C1=[S+]B1S; Ea = 24.8 ± 0.8 kcal/mol, ΔE = 7.7 ± 2.1 kcal/mol  (addition)
2. C=CC1(N(C#N)CF)SB1S; Ea = 26.1 ± 0.8 kcal/mol, ΔE = -37.5 ± 0.8 kcal/mol  (addition)
3. C#CC1(N(C=N)CF)SB1S; Ea = 53.4 ± 0.8 kcal/mol, ΔE = -18.4 ± 0.8 kcal/mol  (addition)


Reactions of C=C(C)C(CC)CCN
1. C=CC(CC)C(=C)C.N; Ea = 75.3 ± 0.6 kcal/mol, ΔE = 13.7 ± 0.6 kcal/mol  (loss of ammonia)
2. C=C(C)C(C)CC.C=N; Ea = 86.4 ± 2.1 kcal/mol, ΔE = 20.3 ± 0.6 kcal/mol
3. C.C#CC(CC)CCN; Ea = 119.0 ± 0.6 kcal/mol, ΔE = 31.9 ± 0.6 kcal/mol  (loss of methane)